Isomers, calculated energies in eV (gas phase, electronic energies; best shapes found; from a machine-learned potential, ±0.02 eV)

| isomer | energy |
|---|---|
| C#C[Si](N)(C=O)C=S | 0.00 |
| C#C[Si@@]1(C=S)N[C@H]1O | 1.00 |
| C=C1N[Si]1(C=O)C=S | 1.15 |

| isomer | energy |
|---|---|
| CSC(=O)/C(N)=N/CC=S | 0.00 |
| C=N/C(=C\SN)C(=O)SC | 0.74 |
| C=N/C(=C/SN)C(=O)SC | 0.87 |
| CSC(=O)C1=NCC1SN | 1.02 |

| isomer | energy |
|---|---|
| CC1(C)N=CC(=S)S1 | 0.00 |
| CC1CSC(=S)C=N1 | 0.44 |
| CC(C)=NC1SC1=S | 1.34 |
| C=C(C)/N=C\C(=S)S | 1.39 |
| CC1(C)N=C=C(S)S1 | 2.70 |

| isomer | energy |
|---|---|
| F/C=C(/S)COC(F)(F)F | 0.00 |
| FC/C(S)=C\OC(F)(F)F | 0.02 |
| FCC(=S)COC(F)(F)F | 0.02 |

| isomer | energy |
|---|---|
| O=C1CC(S)CO1 | 0.00 |
| COC(=O)/C=C/S | 0.56 |
| COC(=O)CC=S | 0.70 |
| CO/C(O)=C\C=S | 1.40 |
| COC1C=CSO1 | 1.88 |
| COC1(O)C=CS1 | 1.90 |

| isomer | energy |
|---|---|
| C1=CSCCC1 | 0.00 |
| CC1CC=CS1 | 0.01 |
| C1=CCSCC1 | 0.11 |
| SC1C=CCC1 | 0.17 |
| C1C[C@H]2C[C@@H]1S2 | 0.45 |
| C=CCCC=S | 0.94 |
| C=CC/C=C/S | 0.97 |
| C=CCSC=C | 1.03 |